Calculated relative energies of isomers, kJ/mol (gas phase, electronic energies; best shapes found; from a machine-learned potential, ±3 kJ/mol)

| isomer | energy |
|---|---|
| C=NC(=O)C(=S)C(F)CC=N | 0 |
| F[C@@H]1C(=S)[C@@H]2NC[C@H]1C=NO2 | 83 |
| CN1[C@@H]2ON=C[C@H]1[C@H](F)C2=S | 99 |
| C=N[C@@H]1ONC=C[C@H](F)C1=S | 171 |

---

| isomer | energy |
|---|---|
| CC1=NC(=O)NC1P | 0 |
| C[C@@]12NC(=O)N[C@@H]1P2 | 2 |
| CC1=NC(O)=NC1P | 38 |
| CC(=N)C(P)N=C=O | 62 |
| CC(N=C=O)C(=N)P | 65 |
| C[C@@]1(N=C=O)P[C@@H]1N | 79 |

---

| isomer | energy |
|---|---|
| C#CCC/C(=C/C)C(=C)C | 0 |
| C#CCCC1=C(C)CC1C | 15 |
| C#CCCC1(C(=C)C)CC1 | 28 |

---

| isomer | energy |
|---|---|
| S=C1CCCN=CS1 | 0 |
| C=CC(=S)SCN=C | 86 |
| C=NCSC1=CCS1 | 131 |
| C1=C2SCN(CC1)S2 | 159 |
| C=C=C(S)SCN=C | 189 |
| [CH2-]/N=C/[S+]1S/C1=C/C | 213 |

---

| isomer | energy |
|---|---|
| C=CC(=C)/C(C)=N/N=C | 0 |
| C=N/N=C(/C)C1=CCC1 | 22 |
| C=NNC(=C)C1=CCC1 | 58 |
| CC1=C=CCCC/N=N\1 | 74 |

---

| isomer | energy |
|---|---|
| O=C1C[C@@](S)(Cl)C[C@H]1CBr | 0 |
| O=C1CC(Cl)(CCCBr)S1 | 14 |
| OC1=C[C@@](S)(Cl)C[C@H]1CBr | 39 |
| OC1=C(CBr)CC(S)(Cl)C1 | 41 |
| CC(=O)C(CBr)CC(=S)Cl | 51 |
| CC(CBr)C(=O)CC(=S)Cl | 57 |
| O[C@@]12C[C@@](Cl)(C[C@H]1CBr)S2 | 65 |
| CC(S)(Cl)CC(=C=O)CBr | 88 |